Computed reactant, transition state and product (gas phase, no zero-point energy; machine-learned potential, ±3 kJ/mol)

C=NCOCC(C)CC → C=NC.CCC(C)C=O

24
reactant, positions in Å
C -0.418 -0.780 -4.016
N -0.434 0.272 -3.310
C -1.381 0.286 -2.205
O -0.788 0.720 -1.022
C 0.182 -0.191 -0.533
C 0.660 0.272 0.830
C 1.803 -0.626 1.286
C -0.492 0.301 1.831
C -0.125 0.935 3.166
H 0.252 -0.836 -4.867
H -1.052 -1.646 -3.808
H -2.157 1.012 -2.443
H -1.835 -0.709 -2.063
H 1.023 -0.250 -1.230
H -0.265 -1.194 -0.454
H 1.035 1.292 0.708
H 1.457 -1.653 1.418
H 2.218 -0.291 2.235
H 2.612 -0.635 0.555
H -0.842 -0.724 1.992
H -1.321 0.851 1.385
H -0.993 0.997 3.821
H 0.642 0.366 3.690
H 0.255 1.948 3.020

24
transition state, 185 kJ/mol above the reactant
C 0.313 -0.521 -2.708
N -0.426 0.603 -2.782
C -1.702 0.346 -2.512
O -1.669 -0.064 -0.745
C -0.615 -0.704 -0.347
C 0.332 0.029 0.586
C 1.601 -0.779 0.815
C -0.399 0.358 1.890
C 0.355 1.343 2.772
H 1.384 -0.415 -2.846
H -0.106 -1.470 -3.063
H -2.378 1.186 -2.456
H -2.146 -0.604 -2.813
H 0.193 -0.808 -1.412
H -0.733 -1.785 -0.177
H 0.574 0.971 0.083
H 1.369 -1.734 1.291
H 2.299 -0.247 1.460
H 2.115 -0.986 -0.124
H -0.583 -0.572 2.437
H -1.375 0.773 1.634
H -0.217 1.578 3.669
H 1.320 0.950 3.091
H 0.533 2.276 2.235

24
product, 11 kJ/mol relative to the reactant
C 0.760 0.004 -2.944
N 0.359 1.346 -2.564
C -0.888 1.568 -2.509
O -1.595 -1.414 -0.924
C -0.970 -1.547 0.101
C -0.059 -0.511 0.701
C 1.299 -1.146 0.995
C -0.738 0.034 1.964
C 0.038 1.168 2.620
H 1.353 0.062 -3.856
H -0.086 -0.672 -3.096
H -1.230 2.561 -2.237
H -1.639 0.801 -2.712
H 1.407 -0.402 -2.167
H -1.057 -2.484 0.688
H 0.050 0.295 -0.026
H 1.200 -1.950 1.728
H 1.994 -0.411 1.393
H 1.740 -1.566 0.091
H -0.872 -0.784 2.678
H -1.736 0.386 1.697
H -0.512 1.574 3.466
H 1.007 0.834 2.987
H 0.210 1.977 1.909

Changing bonds at start, saddle and product (Å; atoms numbered as listed): C3–O4 1.39, 1.81, 3.45; C5–H14 1.09, 1.34, 3.48; C1–H14 3.18, 1.33, 1.09